Easiest reactions found, calculated (electronic energies, gas phase; reactants and products apart; closed-shell steps only; from a machine-learned potential)

# FC(F)C1=NOCC1
1. FC(F)C1=CC[OH+][N-]1; barrier 74 ± 1 kcal/mol   energy change +60 ± 1 kcal/mol
2. C/C=C(\N=O)C(F)F; barrier 77 ± 1 kcal/mol   energy change +24 ± 2 kcal/mol
3. C=CC(N=O)C(F)F; barrier 83 ± 1 kcal/mol   energy change +30 ± 1 kcal/mol

# CC(Cl)(C=N)C1=CCCN1S
1. CC(Cl)(C=N)C1=NCC=C1.S; barrier 43 ± 2 kcal/mol   energy change -4 ± 1 kcal/mol
2. C/C(C=N)=C1\C(Cl)CCN1S; barrier 46 ± 2 kcal/mol   energy change -7 ± 1 kcal/mol
3. CC(Cl)(C=N)C1=[N+]([S-])CCC1; barrier 49 ± 1 kcal/mol   energy change -8 ± 1 kcal/mol
4. C[C@@](Cl)(C=N)[C@@]12CCCN1S2; barrier 51 ± 1 kcal/mol   energy change -2 ± 1 kcal/mol
5. C=C(C=N)C1=CCCN1S.Cl; barrier 55 ± 1 kcal/mol   energy change +14 ± 1 kcal/mol
6. C#N.CC(Cl)C1=CCCN1S; barrier 97 ± 1 kcal/mol   energy change +8 ± 1 kcal/mol

# C=CONC.O=C1CCNC1
1. CNOC(C)OC1=CCNC1; barrier 35 ± 1 kcal/mol   energy change -10 ± 1 kcal/mol
2. CNOCCN1CCC(=O)C1; barrier 55 ± 1 kcal/mol   energy change -18 ± 1 kcal/mol

# BrC#CON1[C@@H]2N[C@@H]21
1. BrC#CO[N-]C1C=[NH+]1; barrier 13 ± 1 kcal/mol   energy change +8 ± 1 kcal/mol

# CB(CBr)NS.CCSS
1. CCC.SNB(CBr)SS; barrier 80 ± 2 kcal/mol   energy change -12 ± 1 kcal/mol
2. CB(NS)SS.CCCBr; barrier 104 ± 2 kcal/mol   energy change -13 ± 1 kcal/mol

# C#C[C@@]1(SC)O[C@H]1F
1. C#CC(F)(C=O)SC; barrier 32 ± 1 kcal/mol   energy change -14 ± 1 kcal/mol
2. CSC1=C=COC1F; barrier 40 ± 1 kcal/mol   energy change +8 ± 1 kcal/mol
3. C#CC(=O)C(F)SC; barrier 47 ± 1 kcal/mol   energy change -17 ± 1 kcal/mol
4. C=C=C1OC1F.C=S; barrier 50 ± 1 kcal/mol   energy change +36 ± 1 kcal/mol

# C=C(C)/N=C\N.CNC1(C)CC1
1. CNC1(CC(N)N=C(C)C)CC1; barrier 67 ± 1 kcal/mol   energy change -13 ± 1 kcal/mol

# O=C1CPCN1.S=C=C1NCO1
1. [S-]/C(OC1=[NH+]CPC1)=C1\NCO1; barrier 6 ± 1 kcal/mol   energy change -7 ± 1 kcal/mol

# CC1=[O+]C(C)(C)NCC12[BH2-]C2
1. C.CC1=NCC2([BH2-]C2)C(C)=[O+]1; barrier 100 ± 1 kcal/mol   energy change +12 ± 1 kcal/mol

# CC1(Cl)CC=C1CO
1. C=C/C(CO)=C(\C)Cl; barrier 36 ± 1 kcal/mol   energy change -6 ± 1 kcal/mol
2. C=C1CC=C1CO.Cl; barrier 43 ± 1 kcal/mol   energy change +21 ± 1 kcal/mol
3. CC1=CC=C1CO.Cl; barrier 64 ± 1 kcal/mol   energy change +53 ± 1 kcal/mol
4. C=C1C=CC1(C)Cl.O; barrier 89 ± 1 kcal/mol   energy change +13 ± 1 kcal/mol
5. C=O.CC1(Cl)C=CC1; barrier 94 ± 1 kcal/mol   energy change +22 ± 1 kcal/mol

# CC(O)N1CN1.ClC1CCOO1
1. CC(O)N1CN1.O=C(Cl)CCO; barrier 36 ± 2 kcal/mol   energy change -66 ± 1 kcal/mol

# OC1C=CCN2CN12
1. O/C=C/CCN1C=N1; barrier 56 ± 1 kcal/mol   energy change +22 ± 1 kcal/mol
2. C=CCC(O)N1C=N1; barrier 57 ± 1 kcal/mol   energy change +21 ± 1 kcal/mol